Isomers, calculated energies in kcal/mol (gas phase, no zero-point energy; best shapes found)

isomer,energy
CC/C=C/O[SiH2]c1ccc(N)cc1,0.0
C=C(C)CO[SiH2]c1ccc(N)cc1,0.5 ± 0.9
Nc1ccc([SiH2]OCC2CC2)cc1,8.5 ± 0.9
N=C1C=CC([SiH2]OCC2CC2)=CC1,36.6 ± 0.9
C1=C[C@H]2N[C@H]2C=C1[SiH2]OCC1CC1,54.2 ± 0.9

isomer,energy
C=C1S[C@H](C)N2CC[C@@H]12,0.0
C=C1S[C@H](C)N2CC[C@H]12,0.2 ± 0.6
S/C1=C\CC/N=C/CC1,15.5 ± 0.7
C=CN1CCC1C(=C)S,16.4 ± 0.6

isomer,energy
C=C(C=S)C(Cl)CN,0.0
NC/C(Cl)=C/CC=S,4.1 ± 0.6
C=C1S[C@H]1[C@@H](Cl)CN,7.3 ± 0.6
NC[C@H](Cl)[C@H]1CC1=S,17.9 ± 0.6

isomer,energy
O=C1OC(Cl)C=C1F,0.0
O=C1OC=CC1(F)Cl,5.1 ± 0.6
O=C/C=C(/Cl)C(=O)F,6.8 ± 0.6
O=C/C=C(/F)C(=O)Cl,13.3 ± 0.6

isomer,energy
CC1=C[SiH2]OC1C1CCC1,0.0
CC1=C[SiH2]OC[C@H]2CC[C@@H]12,1.6 ± 0.7
CC#C[SiH2]OCC1CCC1,23.8 ± 0.7

isomer,energy
COC1C[C@H](O)[C@@H](O)C1,0.0
COC(CC=O)CCO,8.9 ± 0.4
COC(/C=C\O)CCO,13.4 ± 0.4